Calculated reaction energies (gas phase, no zero-point energy; relative to separate molecules; products apart, ions in contact; closed-shell steps only; ±0.6 kcal/mol)

CC(C)(CCO)C(=N)CO

| product | reaction energy (kcal/mol) | kind |
|---|---|---|
| CC(C)(CCO)C(N)C=O | -1 |  |
| CC1(C)CCOC1=N.CO | 2 | loss of methanol |
| C=C(C)CCO.N=CCO | 24 |  |
| C=O.CC(C)(C=N)CCO | 21 | loss of formaldehyde |
| CC(C)CCO.N#CCO | 12 |  |

* * *

CC/C(N)=C\N

| product | reaction energy (kcal/mol) | kind |
|---|---|---|
| CCC(=N)CN | -4 | [1,3] hydrogen shift |
| CC/C([NH3+])=[C-]\N | 63 | [1,3] hydrogen shift |
| CCC(N)C=N | -1 | [1,3] hydrogen shift |
| C/C=C(/[NH3+])[CH-]N | 58 | [1,3] hydrogen shift |

* * *

C#CC1(C)CN1.C/C(=C/F)CS

| product | reaction energy (kcal/mol) | kind |
|---|---|---|
| C=C([C@@H](F)/C(C)=C/S)[C@]1(C)CN1 | -39 | addition |
| C=C(CS)[C@@H](F)C(=C)[C@]1(C)CN1 | -35 | addition |
| C=C(CS)[C@@H](F)C(=C)[C@@]1(C)CN1 | -36 | addition |

* * *

CC(=O)SCN=O

| product | reaction energy (kcal/mol) | kind |
|---|---|---|
| CC(=O)S/C=N\O | -17 |  |
| C[N+]1([O-])CSC1=O | 17 |  |
| CC(=O)S/C=N/O | -13 | [1,3] hydrogen shift |
| C=C(O)SCN=O | 21 | [1,3] hydrogen shift |

* * *

O=C=NCc1ccco1.c1c[nH]cn1

| product | reaction energy (kcal/mol) | kind |
|---|---|---|
| C1=N[C@@H]2N[C@H]1/C(=N/Cc1ccco1)O2 | 25 | [4+2] cycloaddition |
| O/C(=N/Cc1ccco1)n1ccnc1 | -1 | addition |

* * *

[N-]=[N+]=N/C=C/O

| product | reaction energy (kcal/mol) | kind |
|---|---|---|
| N#N.OC1C=N1 | -30 | loss of nitrogen |
| OC1C=NN=N1 | -4 | ring closure (ring of 5) |

* * *

C[C@@H]1NNC[C@@]1(F)Br

| product | reaction energy (kcal/mol) | kind |
|---|---|---|
| Br.CC1=C(F)CNN1 | 23 | loss of hydrogen bromide |
| Br.CC1NNC=C1F | 24 | loss of hydrogen bromide |
| CC1NNC=C1Br.F | 14 | loss of hydrogen fluoride |
| CC1[NH2+]NC=C1F.[Br-] | 11 | loss of bromide |
| C[C@@H]1NN[C@@H](Br)[C@H]1F | 0 |  |
| C[C-]1N[NH2+]CC1(F)Br | 68 | hydrogen shift |
| C=CC(F)(Br)CNN | 16 |  |

* * *

NCN1CCCN1CF

| product | reaction energy (kcal/mol) | kind |
|---|---|---|
| C=N.FCN1CCCN1 | 22 |  |
| NC[NH+]1CCCN1[CH-]F | 65 | [1,3] hydrogen shift |